Computed barriers and reaction energies (gas phase, electronic energies; products apart)

C=C=C1C(C)(O)[BH2-:1][O+]=[CH:2]1 → C=C=C1C(C)(O)[BH:1]O[CH2:2]1 (hydrogen shift): broken B1-H3; formed C2-H3; activation energy 36.0 ± 0.6 kcal/mol, energy change -28.2 ± 0.6 kcal/mol

C=[C:2]=C1C=[O+][BH2-:1]C1(C)O → C=[CH:2]C1=CO[BH:1]C1(C)O ([1,4] hydrogen shift): broken B1-H3; formed C2-H3; activation energy 52.4 ± 0.7 kcal/mol, energy change -42.1 ± 0.7 kcal/mol

C=[C:4]=C1C=[O+][BH2-:1][C:2]1(C)[OH:3] → C=[CH:4]C1=[C:2](C)[BH-:1]([OH:3])[O+]=C1 (rearrangement): broken B1-H5, C2-O3; formed B1-O3, C4-H5; activation energy 52.8 ± 0.7 kcal/mol, energy change -58.1 ± 0.7 kcal/mol

C=[C:3]=[C:2]1C(C)(O)[BH2-:1][O+]=[CH:4]1 → C=[C:3]1[C@@H:2]2[C@](C)(O)[BH:1]O[C@@H:4]21 (rearrangement): broken B1-H5; formed C2-H5, C3-C4; activation energy 64.0 ± 2.1 kcal/mol, energy change -20.5 ± 0.7 kcal/mol


COC1=C(C)[NH:1][CH2:2]1 → COC(C(C)=[NH:1])=[CH2:2] (ring opening): broken N1-C2; activation energy 31.2 ± 0.5 kcal/mol, energy change -23.2 ± 0.5 kcal/mol

C[C:3]1=C([O:2][CH3:1])CN1 → C[C:3]1([CH3:1])NCC1=[O:2] ([1,3] shift of a group): broken C1-O2; formed C1-C3; activation energy 48.5 ± 2.1 kcal/mol, energy change -29.7 ± 0.5 kcal/mol

COC1=C([CH3:1])[NH:2]C1 → COC1=C([CH2-:1])[NH2+:2]C1 ([1,3] hydrogen shift): broken C1-H3; formed N2-H3; activation energy 78.0 ± 0.5 kcal/mol, energy change 52.6 ± 0.6 kcal/mol


OC[C@H]1C[NH:1][C@H:2]([F:3])N1S → OCC1C[N:1]=[CH:2]N1S.[FH:3] (loss of hydrogen fluoride): broken N1-H4, C2-F3; formed F3-H4; activation energy 32.8 ± 0.6 kcal/mol, energy change 10.8 ± 0.6 kcal/mol

OC[C@H]1C[NH:1][C@H:2](F)[N:3]1[SH:4] → OCC(C[NH:1][SH:4])/[N:3]=[CH:2]\F (rearrangement): broken N1-C2, N3-S4; formed N1-S4; activation energy 68.1 ± 0.6 kcal/mol, energy change 14.0 ± 0.6 kcal/mol

F[C@H]1NC[C@H]([CH2:2][OH:1])N1S → F[C@H]1NC[C@H]([CH:2]=[O:1])N1S.[H:3][H:4] (loss of hydrogen): broken O1-H3, C2-H4; formed H3-H4; activation energy 95.2 ± 0.7 kcal/mol, energy change 28.4 ± 0.6 kcal/mol

F[C@H]1NC[C@H:3]([CH2:2][OH:1])N1S → FC1NC[CH2:3]N1S.[O:1]=[CH2:2] (loss of formaldehyde): broken O1-H4, C2-C3; formed C3-H4; activation energy 100.6 ± 0.7 kcal/mol, energy change 24.5 ± 0.6 kcal/mol